Isomers, calculated energies in kJ/mol (gas phase, no zero-point energy; best shapes found; ±1.8 kJ/mol)

isomer,energy
C=C=C[SiH](C)O,0
C#CC[SiH](C)O,9
C=C1C[Si]1(C)O,41